[1,6] hydrogen shift, calculated (gas phase, electronic energies; closed-shell steps only; machine-learned potential)

barrier, reaction energy in kJ/mol
COCC(O)=C=CN=N | COCC([O-])=C=CN=[NH2+] | 195 ± 3 | +96 ± 9
N#CC/C=C/CBO | [NH+]#CC/C=C/C=[BH-]/O | 265 ± 2 | +261 ± 2
N#CC/C=C/CBO | [NH+]#CC/C=C/C=[BH-]\O | 269 ± 2 | +265 ± 2
C=C/N=C1\CCC=CN1N | C/C=N/C1=[N+](N)[CH-]C=CC1 | 274 ± 9 | +87 ± 3
C=C(/C=C(\N)C(C)=N)OBC | C=C([NH-])C(=[NH2+])/C=C(/C)OBC | 385 ± 3 | +181 ± 9